Easiest reactions found, calculated (gas phase, electronic energies; relative to separate molecules; products apart, ions in contact)

**C=[N+](C)[O-].NCC(=O)O**

| product | barrier (kcal/mol) | reaction energy (kcal/mol) |
|---|---|---|
| CN(O)COC(=O)CN | -2 ± 1 | -13 ± 1 |
| CN1COC(O)(CN)O1 | 17 ± 1 | -8 ± 1 |
| CN(O)CNCC(=O)O | 26 ± 1 | -16 ± 1 |
| NCC(=O)O.[CH]N(C)O | 30 ± 1 | 29 ± 1 |
| C=NO.COC(=O)CN | 66 ± 1 | -1 ± 1 |
| C=[N+](C)OC(=O)CN.[OH-] | 69 ± 1 | 65 ± 1 |

**CC(C=N)/N=C/CO**

| product | barrier (kcal/mol) | reaction energy (kcal/mol) |
|---|---|---|
| CC1=NC(CO)NC1 | 44 ± 1 | -16 ± 1 |
| C[C@H](C=N)N[C@@H]1CO1 | 45 ± 1 | 15 ± 1 |
| C#N.C/C=N\CCO | 47 ± 1 | 10 ± 1 |
| C#N.C/C=N/CCO | 48 ± 1 | 8 ± 1 |
| CC(C=N)N/C=C/O | 69 ± 1 | 6 ± 1 |
| C[C@H]1C=N[C@H](CO)N1 | 78 ± 1 | -14 ± 1 |
| C=C=NC(C)C=N.O | 83 ± 1 | 18 ± 1 |
| C=NC(C)C=N.C=O | 103 ± 1 | 23 ± 1 |

**CSN1C=C=CCC1**

| product | barrier (kcal/mol) | reaction energy (kcal/mol) |
|---|---|---|
| C1=CCCN=C1.C=S | 37 ± 1 | -23 ± 1 |
| C#C/C=N/SC.C=C | 43 ± 1 | 13 ± 1 |

**CCOC#C[C@H]1O[C@@H]1C**

| product | barrier (kcal/mol) | reaction energy (kcal/mol) |
|---|---|---|
| C=C.C[C@H]1O[C@@H]1C=C=O | 33 ± 1 | -12 ± 1 |
| CCOC1=C=CC(C)O1 | 53 ± 1 | -15 ± 1 |
| C/C=[O+]\[CH-]C#COCC | 56 ± 2 | 40 ± 1 |
| C=CC(O)C#COCC | 64 ± 1 | -6 ± 1 |
| CCOC=C=CC(C)=O | 67 ± 1 | -36 ± 1 |